Computed reactions and their energies (gas phase, electronic energies; products apart, ions in contact; from a machine-learned potential, ±0.7 kcal/mol)

Start: CC(=O)[S+](C)C(=O)CC(F)(F)F

| product | reaction energy (kcal/mol) | kind |
|---|---|---|
| C/[S+]=C(\CC(F)(F)F)OC(C)=O | -11.8 | [1,3] shift of a group |
| C/[S+]=C(\C)OC(=O)CC(F)(F)F | -10.1 | [1,3] shift of a group |
| CO/C(C)=[S+]\C(=O)CC(F)(F)F | 2.0 | [1,3] shift of a group |
| CC(=O)[S+](C)C(=O)C=C(F)F.F | 16.1 | loss of hydrogen fluoride |

---

Start: CCOC(N)(O)O

| product | reaction energy (kcal/mol) | kind |
|---|---|---|
| CCOC(N)=O.O | -10.7 | loss of water |
| CCO.NC(=O)O | -7.1 | loss of ethanol |
| CCOC(=O)O.N | -7.5 | loss of ammonia |
| CCOC(=N)O.O | 7.5 | loss of water |